Calculated reactions, lowest barriers found (electronic energies, gas phase; reactants and products apart)

# C1=C2NOC2=CC1.C=CN=C=CC
- C=CN1/C(=C\C)[C@@H]2C[C@H]1C1=C2ON1: barrier 66 ± 4 kJ/mol   ΔE = -131 ± 4 kJ/mol
- CC=C=N[C@@H](C)[C@]12C=CC=C1NO2: barrier 144 ± 4 kJ/mol   ΔE = -119 ± 4 kJ/mol
- C=CN=C=C(C)C1CCC2=C1NO2: barrier 177 ± 4 kJ/mol   ΔE = -101 ± 4 kJ/mol

---

# CC(=O)CC(=O)CC(=O)O
- C=C(O)CC(C)=O.O=C=O: barrier 129 ± 2 kJ/mol   ΔE = 14 ± 2 kJ/mol
- CC1(O)CC(=O)C=C(O)O1: barrier 144 ± 2 kJ/mol   ΔE = 38 ± 2 kJ/mol
- CC1=CC(=O)CC(O)(O)O1: barrier 155 ± 2 kJ/mol   ΔE = 36 ± 2 kJ/mol
- C=C(O)CC(=O)O.C=C=O: barrier 244 ± 2 kJ/mol   ΔE = 155 ± 2 kJ/mol
- C/C(O)=C/C(=O)CC(=O)O: barrier 256 ± 2 kJ/mol   ΔE = -13 ± 2 kJ/mol
- CC(=O)CC(=O)C=C(O)O: barrier 281 ± 2 kJ/mol   ΔE = 50 ± 2 kJ/mol
- CC(=O)CC(C)=O.O=C=O: barrier 314 ± 2 kJ/mol   ΔE = -27 ± 2 kJ/mol